Isomers, calculated energies in kcal/mol (gas phase, no zero-point energy; best shapes found; machine-learned potential, ±0.7 kcal/mol)

isomer,energy
CO[Si@]1(O)C[C@H](C/C=N\O)N1,0.0
CO[Si@]1(O)C[C@@H](N)C/C1=N\O,3.8
CO[Si@]1([O-])[NH2+][C@H](C)C/C1=N\O,7.7
CO[Si](C)(O)/C(CC=N)=N/O,9.9
C=C(NO)[Si](O)(CC=N)OC,20.2

---

isomer,energy
C=C1C=C(ON)C(C)CC1,0.0
C=C(C)/C=C(/ON)C(=C)C,24.5
C=C1C=C(ON)C1(C)CC,28.4
C=C=C/C(ON)=C(/C)CC,37.9

---

isomer,energy
C/C=N/N=C(\O)C(C)=N,0.0
C/C=[NH+]/N=C(\[O-])C(C)=N,6.5
CC/N=N\C(=O)C(C)=N,21.2

---

isomer,energy
CN/C(=C\F)NNC(=O)CF,0.0
CNC1(CF)NN/C(=C\F)O1,9.6
C/N=C(\CF)NN/C(O)=C\F,13.6
CNC(O)(CF)NN=C=CF,29.5
CN/C(=C\F)O/C(=C/F)NN,35.0

---

isomer,energy
BC1NCC(C)=C1CC,0.0
BC1(CC)CNCC1=C,1.1
[BH3-]C1(CC)C=[NH+]CC1=C,10.3

---

isomer,energy
C/C=C/C(C)=N\C,0.0
C=C1[C@H](NC)[C@@H]1C,30.1
C[C@H]1[C]N(C)[C@H]1C,41.4
C[C]N(C)/C=C\C,44.5
C[C@H]1[C@H]2N(C)[C@@]12C,46.2